Computed reactions, easiest found (gas phase, no zero-point energy; reactants and products apart)

From C1=CC2(CN2)N1.CNN(C)C#N
1. CNN(C)C(=N)[C@@H]1C=N[C@]12CN2; activation energy 131 ± 4 kJ/mol, ΔE -133 ± 4 kJ/mol  (addition)
2. CN(C#N)N(C)[C@@H]1C[C@@]2(CN2)N1; activation energy 187 ± 4 kJ/mol, ΔE -137 ± 4 kJ/mol  (addition)
3. CNN(C)C1=NC2C=C(NC1)N2; activation energy 227 ± 4 kJ/mol, ΔE -39 ± 4 kJ/mol

From C=C=NCCC
1. C=CC.CC#N; activation energy 168 ± 2 kJ/mol, ΔE -34 ± 2 kJ/mol  (loss of propene)
2. C=C.C=CN=C; activation energy 239 ± 2 kJ/mol, ΔE 95 ± 2 kJ/mol  (loss of ethylene)
3. C=C/N=C/CC; activation energy 306 ± 2 kJ/mol, ΔE -37 ± 2 kJ/mol  ([1,3] hydrogen shift)
4. C#C/N=C/CC.[H][H]; activation energy 344 ± 2 kJ/mol, ΔE 187 ± 2 kJ/mol  (loss of hydrogen)